Computed barriers for different R in [R]CCCl with fluoride (substitution at carbon) (gas phase, no zero-point energy; relative to the pair in contact; products in contact; closed-shell steps only; lowest routes found)

R = 4-pyridyl: ClCCc1ccncc1.[F-] → FCc1ccncc1.[CH2-]Cl

| R | barrier (kJ/mol) | reaction energy (kJ/mol) |
|---|---|---|
| aminomethyl | 276 ± 2 | 215 ± 2 |
| 4-pyridyl | 374 ± 3 | 226 ± 3 |
| 4-methylphenyl | 384 ± 3 | 223 ± 3 |
| isopropyl | 385 ± 2 | 211 ± 2 |
| H | 386 ± 1 | 225 ± 1 |